Calculated reaction energies (electronic energies, gas phase; products apart; ±2 kJ/mol)

reactant: N=C1C(=O)CC1=C=O
product: N#CC(=O)CC#CO
reaction energy: 79 kJ/mol

reactant: N=C1C(=O)CC1=C=O
product: O=C1CC2=C1NC2=O
reaction energy: 169 kJ/mol

reactant: N=C1C(=O)CC1=C=O
product: N=C=C=CC=O.[C-]#[O+]
reaction energy: 94 kJ/mol

reactant: N=C1C(=O)CC1=C=O
product: N#CC(=O)CC=C=O
reaction energy: -48 kJ/mol

reactant: N=C1C(=O)CC1=C=O
product: N#CC(=C=O)CC=O
reaction energy: -52 kJ/mol

reactant: N=C1C(=O)CC1=C=O
product: N=C1C(=C=O)C=C1O
reaction energy: 66 kJ/mol